Calculated reactions (electronic energies, gas phase; reactants and products apart; closed-shell steps only; machine-learned potential, ±0.6 kcal/mol)

reactant: O=C1C[C@@H:1]2[CH2:2][C@@:3]1(Cl)[O:4]2
product: O=C(C[CH:1]=[CH2:2])[C:3](Cl)=[O:4]
bonds: broken C1–O4, C2–C3
barrier: 38.8 kcal/mol
reaction energy: -15.3 kcal/mol

reactant: O=C1[C@@]2(Cl)C[C@@H:2]([CH2:1]1)[O:3]2
product: O=C1C(Cl)([OH:3])C[CH:2]=[CH:1]1
bonds: broken C1–H4, C2–O3; formed O3–H4
barrier: 63.1 kcal/mol
reaction energy: -28.2 kcal/mol

reactant: Cl[C@@:4]12C[C@@H:3]([CH2:2]C1=[O:1])[O:5]2
product: Cl[C:4]1(C[CH:3]=[O:5])C(=[CH2:2])[O:1]1
bonds: broken C2–C3, C4–O5; formed O1–C4
barrier: 69.0 kcal/mol
reaction energy: 19.6 kcal/mol

reactant: O=C1C[C@@H]2[CH2:1][C@@:2]1(Cl)[O:3]2
product: O=C1CC([OH:3])[CH:1]=[C:2]1Cl
bonds: broken C1–H4, C2–O3; formed O3–H4
barrier: 77.5 kcal/mol
reaction energy: -23.2 kcal/mol

* * *

reactant: C1S[NH:2][C@H:3]2[C@@H]1[O:4]2.CC1([NH2:1])CSC1
product: C1S[N:2]=[CH:3]C1[OH:4].CC1([NH2:1])CSC1
bonds: broken N1–H5, N2–H6, C3–O4; formed N1–H6, H5–O4
barrier: 9.3 kcal/mol
reaction energy: -21.6 kcal/mol

reactant: C1SN[C@H:2]2[C@@H]1[O:3]2.CC1(N)CS[CH2:1]1
product: C[C@]1(N)CS[C@@H:1]1[C@H:2]1NSC[C@H]1[OH:3]
bonds: broken C1–H4, C2–O3; formed C1–C2, H4–O3
barrier: 39.9 kcal/mol
reaction energy: -36.2 kcal/mol

* * *

reactant: C[C@H]1C[C@H]([CH3:1])CC[C:2]1=[NH:3]
product: C[C@H]1C[C@H]2CC[C@:2]1([NH2:3])[CH2:1]2
bonds: broken C1–H4; formed C1–C2, N3–H4
barrier: 89.4 kcal/mol
reaction energy: -0.7 kcal/mol

reactant: C[C@H]1CC[C:1](=[NH:2])[C@H:3](C)C1
product: CC(CC[C:1]#[N:2])C[CH2:3]C
bonds: broken C1–C3, N2–H4; formed C3–H4
barrier: 98.4 kcal/mol
reaction energy: 4.3 kcal/mol

reactant: C[C@H]1C[C@H](C)[C:2](=[NH:3])[CH2:1]C1
product: C[C@@H](C[C@H](C)[C:2]#[N:3])C[CH3:1]
bonds: broken C1–C2, N3–H4; formed C1–H4
barrier: 100.9 kcal/mol
reaction energy: 4.3 kcal/mol

reactant: C[C@@H]1C[CH2:1][C:2](=N)[C@@H:3](C)C1
product: CC(C[CH3:1])C[C:3](C)=[C:2]=N
bonds: broken C1–C2, C3–H4; formed C1–H4
barrier: 102.5 kcal/mol
reaction energy: 29.5 kcal/mol

reactant: C[C@@H]1C[CH2:1][C:2](=N)[C@@H:3](C)C1
product: CC(C[CH:1]=[C:2]=N)C[CH2:3]C
bonds: broken C1–H4, C2–C3; formed C3–H4
barrier: 104.2 kcal/mol
reaction energy: 31.4 kcal/mol

* * *

reactant: O=C(S/[CH:2]=[C:3]1\C=NC1)[CH2:1]O
product: O=C1S[C@@H:2]([C@H:3]2C=NC2)[C@H:1]1O
bonds: broken C1–H4; formed C1–C2, C3–H4
barrier: 57.9 kcal/mol
reaction energy: -7.8 kcal/mol

reactant: O=[C:1](CO)[S:2]/C=C1\C=[N:3]C1
product: O=[C:1](CO)[N:3]1C=C(C=[S:2])C1
bonds: broken C1–S2; formed C1–N3
barrier: 66.7 kcal/mol
reaction energy: -7.9 kcal/mol